Lowest calculated barriers found (electronic energies, gas phase; relative to separate molecules; from a machine-learned potential, ±0.5 kcal/mol)

Reactant: C=CO.COC(=O)C=O
Product: COC(=O)C(O)CC=O
Barrier: 10 kcal/mol
Reaction energy: -30 kcal/mol

Reactant: C=CO.COC(=O)C=O
Product: COC(O)(C=O)CC=O
Barrier: 20 kcal/mol
Reaction energy: -12 kcal/mol

Reactant: C=CO.COC(=O)C=O
Product: COC(O)CC(=O)C=O
Barrier: 35 kcal/mol
Reaction energy: -14 kcal/mol

Reactant: C=CO.COC(=O)C=O
Product: C=COC(O)(C=O)OC
Barrier: 38 kcal/mol
Reaction energy: +2 kcal/mol